Easiest reactions found, calculated (gas phase, no zero-point energy; relative to separate molecules)

C=C(N)C1C=N1.N[SiH2]CF

| product | reaction energy (eV) | barrier (eV) |
|---|---|---|
| C=C(N)C/C=N\[SiH](N)CF | -2.83 ± 0.03 | 1.49 ± 0.10 |